Calculated reaction energies (electronic energies, gas phase; reactants and products apart)

reactant: CC(=C(F)[O:2][C:3]#N)[CH3:1]
product: CC(C(F)=[O:2])=[CH2:1].N#[CH:3]
bonds: broken C1–H4, O2–C3; formed C3–H4
reaction energy: -0.84 ± 0.02 eV

reactant: C[C:1](C)=C(F)[O:2][C:3]#N
product: C[C:1](C)(C(F)=[O:2])[C:3]#N
bonds: broken O2–C3; formed C1–C3
reaction energy: -1.86 ± 0.02 eV

reactant: CC([CH3:1])=[C:2](F)O[C:3]#[N:4]
product: CC(=[CH2:1])[C:2]1(F)O[C:3]1=[NH:4]
bonds: broken C1–H5; formed C2–C3, N4–H5
reaction energy: 0.37 ± 0.02 eV

reactant: CC(=C(F)O[C:2]#[N:3])[CH3:1]
product: CC1=C(F)O[C:2](=[NH:3])[CH2:1]1
bonds: broken C1–H4; formed C1–C2, N3–H4
reaction energy: -1.01 ± 0.02 eV

---

reactant: O=[C:4]=[C:5](S)NO.S=[C:3]=C(C=[O:1])[OH:2]
product: O=[C:4]1[O:2]/C(=C\[OH:1])[C:3](=S)[C:5]1(S)NO
bonds: broken O2–H6; formed O1–H6, O2–C4, C3–C5
reaction energy: -2.58 ± 0.04 eV

reactant: O=C=[C:2](S)NO.O=CC(O)=[C:1]=S
product: O=C/C(O)=[C:1](/[S-])[C:2](S)(C#[O+])NO
bonds: formed C1–C2
reaction energy: 0.04 ± 0.04 eV

reactant: O=[C:3]=C(NO)[SH:4].OC(=C=S)[CH:2]=[O:1]
product: O=[C:3](C(NO)=[S:4])[CH:2](C(O)=C=S)[OH:1]
bonds: broken S4–H5; formed O1–H5, C2–C3
reaction energy: -1.43 ± 0.04 eV

---

reactant: C=C([O-:1])[CH2:2]S
product: C=C([OH:1])[CH-:2]S
bonds: broken C2–H3; formed O1–H3
reaction energy: 1.06 ± 0.02 eV

reactant: SCC(=[CH2:1])[O-:2]
product: SCC(=[CH-:1])[OH:2]
bonds: broken C1–H3; formed O2–H3
reaction energy: 1.89 ± 0.02 eV

---

reactant: Nc1ccc(/C=C(\[O-:1])[CH3:2])cc1
product: Nc1ccc([CH-]C([OH:1])=[CH2:2])cc1
bonds: broken C2–H3; formed O1–H3
reaction energy: 1.26 ± 0.03 eV